CSC(C)=C=O with 5 partners: lowest calculated barriers found (electronic energies, gas phase; relative to separate molecules; closed-shell steps only; from a machine-learned potential, ±2 kJ/mol)

- silane → CSC(C)([SiH3])C=O (barrier 128 kJ/mol, reaction energy -125 kJ/mol)
- hydrogen sulfide → CS/C(C)=C(/O)S (barrier 143 kJ/mol, reaction energy -57 kJ/mol)
- pyridine → CS[C@@]1(C)C(=O)[C@H]2C=C[C@@H]1N=C2 (barrier 150 kJ/mol, reaction energy -38 kJ/mol)
- ammonia → CSC(C)C(N)=O (barrier 152 kJ/mol, reaction energy -159 kJ/mol)
- N,N-dimethylvinylamine → CSC(=C=O)CC(C)N(C)C (barrier 287 kJ/mol, reaction energy -78 kJ/mol)